Computed activation energies (gas phase, no zero-point energy; relative to separate molecules; from a machine-learned potential, ±0.6 kcal/mol)

reactant: CS(=O)[CH:1]=[N+]=[N-:2].O[CH:4]=[CH2:3]
product: CS(=O)[CH:1]1N=[N:2][CH2:3][CH:4]1O
bonds: formed C1-C4, N2-C3
barrier: 15.9 kcal/mol

reactant: CS(=O)[CH:1]=[N+]=[N-:2].O[CH:4]=[CH2:3]
product: CS(=O)[CH:1]1N=[N:2][CH:4](O)[CH2:3]1
bonds: formed C1-C3, N2-C4
barrier: 20.1 kcal/mol

reactant: CS(=O)[CH:1]=[N+]=[N-:2].O[CH:4]=[CH2:3]
product: CS(=O)[C:1]#[N+][N-:2][CH2:3][CH2:4]O
bonds: broken C1-H5; formed N2-C3, H5-C4
barrier: 33.5 kcal/mol

reactant: C(=[CH2:3])[OH:4].CS(=O)C=[N+:1]=[N-:2]
product: CS(=O)/C=[N+:1](\[NH-:2])[CH2:3]C=[O:4]
bonds: broken O4-H5; formed N1-C3, N2-H5
barrier: 35.8 kcal/mol